Computed reactions, easiest found (gas phase, no zero-point energy; products apart; closed-shell steps only)

**O=C(F)C1=NSC(O)N1O**
- O=CS/N=C(\NO)C(=O)F: barrier 182 ± 3 kJ/mol, reaction energy +17 ± 3 kJ/mol
- O=C(F)/C(N=S=CO)=N\O: barrier 195 ± 3 kJ/mol, reaction energy +100 ± 3 kJ/mol  (ring opening)
- O=CN(O)C(N=S)C(=O)F: barrier 267 ± 3 kJ/mol, reaction energy +113 ± 9 kJ/mol
- O[C@H]1SN=C2N1O[C@@]2(O)F: barrier 276 ± 3 kJ/mol, reaction energy +124 ± 3 kJ/mol
- O=NC(O)SN=C=C(O)F: barrier 312 ± 3 kJ/mol, reaction energy +285 ± 3 kJ/mol

**O=C(Br)CC1=C(Cl)C1**
- Br.O=C=CC1=C(Cl)C1: barrier 194 ± 2 kJ/mol, reaction energy +103 ± 2 kJ/mol  (loss of hydrogen bromide)
- C=C=C(Cl)CC(=O)Br: barrier 211 ± 9 kJ/mol, reaction energy -78 ± 2 kJ/mol
- C=C(Cl)/C=C\C(=O)Br: barrier 251 ± 2 kJ/mol, reaction energy -130 ± 2 kJ/mol
- C=C1C=C1Cl.O=CBr: barrier 279 ± 2 kJ/mol, reaction energy +145 ± 2 kJ/mol
- O/C(Br)=C/C1=C(Cl)C1: barrier 296 ± 2 kJ/mol, reaction energy +56 ± 2 kJ/mol  ([1,3] hydrogen shift)
- CC(Cl)=C=CC(=O)Br: barrier 365 ± 2 kJ/mol, reaction energy -95 ± 2 kJ/mol
- Cl[C@]12CC1=C[C@@H](Br)O2: barrier 365 ± 2 kJ/mol, reaction energy +114 ± 2 kJ/mol

**CC(C)C(N)OCN**
- CC(C)C=N.NCO: barrier 236 ± 2 kJ/mol, reaction energy +67 ± 2 kJ/mol
- C=O.CC(C)C(N)N: barrier 245 ± 2 kJ/mol, reaction energy +76 ± 2 kJ/mol  (loss of formaldehyde)
- C=N.CC(C)C(N)O: barrier 245 ± 2 kJ/mol, reaction energy +76 ± 2 kJ/mol
- CC(C)C=O.NCN: barrier 251 ± 2 kJ/mol, reaction energy +52 ± 2 kJ/mol
- CC(C)=COCN.N: barrier 339 ± 2 kJ/mol, reaction energy +69 ± 2 kJ/mol  (loss of ammonia)
- CCC.N=COCN: barrier 438 ± 2 kJ/mol, reaction energy +49 ± 2 kJ/mol